[R]C=C[N+](=O)[O-] with trimethylphosphine ([3+1] cycloaddition): computed barriers against R (gas phase, electronic energies; relative to separate molecules; lowest routes found; machine-learned potential, ±3 kJ/mol)

R = methyl: C/C=C\[N+](=O)[O-].CP(C)C → C/C=C\N1OP(C)(C)(C)O1

| R | barrier (kJ/mol) | reaction energy (kJ/mol) |
|---|---|---|
| trifluoromethyl | 55 | -94 |
| dihydroxyboryl | 62 | -83 |
| chloro | 70 | -82 |
| H | 75 | -70 |
| methyl | 80 | -71 |
| isopropyl | 87 | -70 |